Computed barriers and reaction energies (electronic energies, gas phase; relative to separate molecules; machine-learned potential, ±0.7 kcal/mol)

CN(N)CC[OH:3].S=[C:2]=N[NH2:1] → CN(N)CC[O:3]/[C:2]([S-])=N\[NH3+:1] (addition): broken O3–H4; formed N1–H4, C2–O3; barrier 22.2 kcal/mol, reaction energy -1.2 kcal/mol